Calculated reactions, lowest barriers found (gas phase, no zero-point energy; relative to the pair in contact; products in contact; ±3 kJ/mol)

**CSc1ccccn1.C[O-]**
- CO.CSc1c[c-]ccn1: Ea = 18 kJ/mol; reaction energy 14 kJ/mol
- CO.CSC1=C=CC=C[N-]1: Ea = 22 kJ/mol; reaction energy 14 kJ/mol
- CO.CSC1=CC=C=C[N-]1: Ea = 25 kJ/mol; reaction energy 23 kJ/mol
- COC.[S-]c1ccccn1: Ea = 80 kJ/mol; reaction energy -101 kJ/mol

* * *

**C[O-].Fc1ccccn1**
- CO.Fc1c[c-]ccn1: Ea = 15 kJ/mol; reaction energy 12 kJ/mol
- CO.FC1=C=CC=C[N-]1: Ea = 17 kJ/mol; reaction energy 8 kJ/mol
- CO.FC1=CC=C=C[N-]1: Ea = 26 kJ/mol; reaction energy 24 kJ/mol
- CO.Fc1ccc[c-]n1: Ea = 51 kJ/mol; reaction energy 48 kJ/mol
- COC1C=C[C-](F)N=C1: Ea = 56 kJ/mol; reaction energy 47 kJ/mol

* * *

**C[O-].FC(F)(F)c1ccccn1**
- CO.FC(F)(F)c1c[c-]ccn1: Ea = 12 kJ/mol; reaction energy 7 kJ/mol
- CO.FC(F)(F)C1=CC=C=C[N-]1: Ea = 17 kJ/mol; reaction energy 13 kJ/mol
- CO.FC(F)(F)C1=C=CC=C[N-]1: Ea = 20 kJ/mol; reaction energy 10 kJ/mol

* * *

**C#CCc1ccccn1.C[O-]**
- CO.[CH-]=C=Cc1ccccn1: Ea = 15 kJ/mol; reaction energy -72 kJ/mol
- C#CCC1=C=CC=C[N-]1.CO: Ea = 31 kJ/mol; reaction energy 29 kJ/mol
- [CH-]=C(Cc1ccccn1)OC: Ea = 43 kJ/mol; reaction energy -10 kJ/mol
- C#CCc1ccc[c-]n1.CO: Ea = 62 kJ/mol; reaction energy 58 kJ/mol